Isomers by computed energy, kcal/mol (gas phase, electronic energies; best shapes found; from a machine-learned potential, ±0.5 kcal/mol)

| isomer | energy |
|---|---|
| CSC1=N[SiH2]CC1 | 0 |
| CS[SiH2]CCC#N | 0 |
| CS[SiH]1CCC1=N | 17 |
| CS[SiH]1CC[C]N1 | 19 |
| CS[SiH2]CC=C=N | 27 |
| CS[SiH2]N=C1CC1 | 28 |
| CS[SiH2]C1CC1=N | 36 |

---

| isomer | energy |
|---|---|
| C1CC[SiH2]C1 | 0 |
| CC1CC[SiH2]1 | 18 |
| C=CCC[SiH3] | 23 |
| C[C@H]1C[C@@H]1[SiH3] | 26 |
| C[C@H]1C[C@H]1[SiH3] | 27 |

---

| isomer | energy |
|---|---|
| CS(=O)C[SiH2]O | 0 |
| [CH2-][S+](C)O[SiH2]O | 4 |
| CO[SiH2]CSO | 14 |
| CSO[SiH2]CO | 18 |
| C[S+](O)[CH-][SiH2]O | 23 |
| [CH2-][S+](O)C[SiH2]O | 29 |

---

| isomer | energy |
|---|---|
| C/C=C(/C=C/N)OC | 0 |
| COC1=C[C@H](N)[C@H]1C | 8 |
| COC1=CC([NH3+])[C-]1C | 72 |

---

| isomer | energy |
|---|---|
| C=CBC(C)=C=O | 0 |
| CC(=C=O)B1CC1 | 12 |
| CC1=[B-](C#[O+])CC1 | 17 |
| C=C(C=O)B1CC1 | 27 |

---

| isomer | energy |
|---|---|
| CC(N)=C=NC(N)=S | 0 |
| CC1=NC/1=N\C(N)S | 29 |
| CC1=C(/N=C(/N)S)N1 | 39 |